Loss of propene, calculated barrier (gas phase, no zero-point energy; closed-shell steps only)

barrier in kJ/mol
CC(C)C(Br)(N=O)[SiH](C)C | C=CC.C[SiH](C)/C(Br)=N\O | 199 ± 3
CC=C=C=C(C)CCC | C=CC.CC#C/C=C/C | 213 ± 2
CC(C)C=S | C=CC.C=S | 281 ± 8
CC(C)C1CCCC1=O | C=CC.OC1=CCCC1 | 261 ± 2
C=C=C(N)C#CSCCC | C=C=C(N)C=C=S.C=CC | 174 ± 3
CCCC(Cl)(C#CBr)CC | C=CC.CCC(Cl)=C=CBr | 231 ± 3
C=CC[C@@H]1CC[C@@H](F)C1=O | C=CC.O=C1C=CCC1F | 226 ± 3
CC(C)[C@@H]1CC[C@@H](F)C1=O | C=CC.OC1=CCCC1F | 252 ± 3
CCCNC(N)C(C)=O | C=CC.CC(=O)C(N)N | 336 ± 3
CC(C)SSC(=O)O | C=CC.O=C(O)SS | 256 ± 2
C=C(Br)OC(C)C | C=CC.CC(=O)Br | 159 ± 2
CC(C)[C@@H]1CC[C@@H](F)C1=O | C=CC.O=C1CCCC1F | 416 ± 3